Calculated reaction energies (electronic energies, gas phase; reactants and products apart; ±0.7 kcal/mol)

{
 "reactant": "COC(=O)[C@@H]1[C@H](O)[C@]1(C)F",
 "reactions_kcal_mol": [
  {
   "product": "CO/C(O)=C/C(C)(F)C=O",
   "reaction_energy": 5.0
  },
  {
   "product": "COC(=O)/C=C\\C(C)(O)F",
   "reaction_energy": -18.3
  },
  {
   "product": "C=C1[C@H](C(=O)OC)[C@@H]1O.F",
   "reaction_energy": 23.1,
   "type": "loss of hydrogen fluoride"
  },
  {
   "product": "CO/C(O)=C1/[C@H](O)[C@]1(C)F",
   "reaction_energy": 34.9,
   "type": "[1,3] hydrogen shift"
  }
 ]
}

---

{
 "reactant": "CNC=S.CSN(C)N=S",
 "reactions_kcal_mol": [
  {
   "product": "C/N=C\\SSNN(C)SC",
   "reaction_energy": -8.2,
   "type": "addition"
  },
  {
   "product": "C/N=C\\SN(S)N(C)SC",
   "reaction_energy": 9.1,
   "type": "addition"
  }
 ]
}

---

{
 "reactant": "C=C(C)CCF.NCC(O)N=O",
 "reactions_kcal_mol": [
  {
   "product": "CC(C)(CCF)O/N=C(\\O)CN",
   "reaction_energy": -43.2,
   "type": "addition"
  },
  {
   "product": "CC(C)(CCF)NCC(O)N=O",
   "reaction_energy": -16.5,
   "type": "addition"
  },
  {
   "product": "C[C@@H](CCF)CO[C@H](CN)N=O",
   "reaction_energy": -10.1,
   "type": "addition"
  }
 ]
}